Ring closure (ring of 4): 10 computed examples (gas phase, no zero-point energy; closed-shell steps only)

barrier, reaction energy in kcal/mol
C#C/C(C(=C)CC)=C(/C)F | C#CC1=C(CC)CC1(C)F | 38 ± 1 | +1 ± 1
S=C/C(S)=N/CCl | SC1=CSN1CCl | 43 ± 2 | +19 ± 1
[OH+]=C/C=C/CCl | ClCC1C=C[OH+]1 | 43 ± 1 | +33 ± 1
C=C(C)C1=NOC1 | CC1=C2CON2C1 | 59 ± 1 | +49 ± 1
C=CC(N)C(=C)C(=C)O | C=CC(N)C1=C(O)CC1 | 43 ± 1 | +7 ± 1
CC(C)/C=C/C=[OH+] | CC(C)C1C=C[OH+]1 | 39 ± 1 | +35 ± 1
C#CC/C(=C/F)C(=C)C | C#CCC1=C(C)CC1F | 50 ± 1 | +3 ± 1
N#CC/C=C/C=[OH+] | N#CCC1C=C[OH+]1 | 48 ± 1 | +33 ± 1
C/C=C(C)\N=C\C | CC1=N[C@@H](C)[C@H]1C | 42 ± 1 | +4 ± 1
C=N/C(=C\Br)C(C)CC | CC[C@@H](C)C1=NC[C@H]1Br | 44 ± 1 | -2 ± 1